Loss of acetaldehyde, calculated (electronic energies, gas phase; products apart; closed-shell steps only; from a machine-learned potential, ±0.5 kcal/mol)

reaction energy in kcal/mol
- C=COOCC(=O)O → CC=O.O=CC(=O)O: -59
- CC=C=C(C)OC(C)O → CC=C=C(C)O.CC=O: +14
- CCC=C=C(OC)C(C)=O → C/C=C/C#COC.CC=O: +37
- C=C(S[SiH2]C)C(C)O → C=CS[SiH2]C.CC=O: +17
- CSCC(=O)/C=C/NC(C)=O → CC=O.CSC/C(O)=C/C#N: +29
- CC(=O)C(O)(C#N)CC(C)(C)C → CC(C)(C)CC(=O)C#N.CC=O: +19